Computed reactant, transition state and product (gas phase, electronic energies; ±0.6 kcal/mol)

NCN1CC1B(O)O → C=NCC(N)B(O)O

17
reactant, positions in Å
C 1.02 0.67 -1.01
N 0.26 0.65 0.22
C 0.12 -0.48 -0.72
C 1.05 0.37 1.41
N 0.18 -0.27 2.39
B -1.28 -0.55 -1.40
O -1.61 -1.59 -2.21
O -2.17 0.46 -1.18
H 0.73 1.42 -1.74
H 2.09 0.50 -0.94
H 0.63 -1.39 -0.43
H 1.48 1.31 1.74
H 1.87 -0.33 1.18
H 0.72 -0.53 3.20
H -0.53 0.38 2.69
H -2.50 -1.51 -2.55
H -1.78 1.06 -0.53

17
transition state, 52.1 kcal/mol above the reactant
C 1.10 0.49 -0.96
N 0.55 1.37 0.06
C 0.24 -0.68 -0.66
C 0.95 0.86 1.32
N 0.29 -0.46 1.50
B -1.29 -0.55 -0.97
O -1.96 -1.66 -1.38
O -1.91 0.65 -0.86
H 0.90 0.90 -1.95
H 2.18 0.29 -0.86
H 0.67 -1.66 -0.49
H 0.66 1.56 2.10
H 2.03 0.65 1.41
H 0.71 -1.06 2.21
H -0.70 -0.34 1.72
H -2.88 -1.47 -1.57
H -1.24 1.27 -0.49

17
product, -9.4 kcal/mol relative to the reactant
C 1.09 0.36 -0.54
N 0.56 1.51 0.18
C 0.15 -0.84 -0.35
C 1.22 1.94 1.17
N 0.23 -1.30 1.05
B -1.36 -0.52 -0.78
O -2.13 -1.58 -1.17
O -1.90 0.72 -0.72
H 1.13 0.63 -1.60
H 2.09 0.10 -0.19
H 0.52 -1.63 -1.01
H 0.83 2.77 1.75
H 2.17 1.50 1.47
H 0.61 -2.23 1.10
H -0.67 -1.33 1.50
H -3.03 -1.29 -1.35
H -1.23 1.35 -0.40

Changing bonds at start, saddle and product (Å; atoms numbered as listed): N2-C3 1.48, 2.20, 2.44; C4-N5 1.45, 1.49, 3.38; C3-N5 3.11, 2.17, 1.48


CC1(N)OC2(C)[NH2+][BH-]12 → C[C-]1[NH2+][BH-]2[NH2+]C2(C)O1 ([1,4] shift of a group)

19
reactant, positions in Å
C 1.21 -1.41 1.25
C 0.27 -0.27 0.96
N -0.45 0.23 2.12
B 0.77 0.85 -0.10
C -0.30 0.17 -1.01
C -0.74 -0.10 -2.41
N -0.65 1.54 -0.42
O -0.73 -0.75 -0.03
H 1.98 -1.10 1.95
H 1.69 -1.76 0.33
H 0.66 -2.25 1.69
H -0.79 -0.54 2.69
H 0.17 0.78 2.69
H 1.78 1.47 -0.23
H -1.82 -0.24 -2.45
H -0.26 -1.01 -2.77
H -0.46 0.72 -3.06
H -0.68 2.30 -1.08
H -1.37 1.53 0.28

19
transition state, 41.3 kcal/mol above the reactant
C 1.61 -1.32 1.21
C 0.58 -0.32 0.79
N -0.17 0.35 1.90
B 0.78 1.13 0.30
C -0.20 0.00 -1.31
C -1.37 -0.28 -2.20
N -0.41 1.36 -0.64
O -0.35 -0.84 -0.13
H 2.31 -0.88 1.92
H 2.17 -1.65 0.34
H 1.13 -2.18 1.67
H -1.10 -0.02 1.98
H 0.32 0.30 2.79
H 1.57 1.97 0.56
H -2.33 -0.18 -1.66
H -1.30 -1.30 -2.59
H -1.37 0.39 -3.06
H -0.26 2.11 -1.31
H -1.32 1.49 -0.18

19
product, +32.5 kcal/mol relative to the reactant
C 1.73 -1.36 1.22
C 0.76 -0.42 0.60
N -0.11 0.40 1.65
B 0.70 1.12 0.48
C -0.24 -0.05 -1.47
C -1.64 -0.28 -1.97
N -0.26 1.32 -0.73
O -0.11 -0.96 -0.29
H 2.34 -0.87 1.98
H 2.39 -1.73 0.44
H 1.22 -2.22 1.67
H -1.09 0.15 1.57
H 0.23 0.47 2.59
H 1.47 1.97 0.79
H -2.41 -0.12 -1.19
H -1.73 -1.29 -2.34
H -1.85 0.40 -2.80
H 0.08 2.01 -1.38
H -1.20 1.61 -0.43

Bond lengths, start to saddle to product (Å; atoms in order): B4-C5 1.56, 2.20, 2.45; N3-B4 2.61, 2.02, 1.59


C#CC1CN1C(=O)OC → COC1=NCC=C=CO1 ([3,3] sigmatropic shift)

16
reactant, positions in Å
C 2.19 -0.52 0.22
N 1.32 0.61 0.02
C 1.25 -0.09 1.31
C 0.26 0.46 -0.89
O 0.32 -0.17 -1.92
O -0.78 1.18 -0.48
C -1.91 1.11 -1.36
C 0.11 -0.92 1.60
C -0.85 -1.61 1.82
H 1.94 -1.43 -0.30
H 3.24 -0.29 0.31
H 1.64 0.49 2.13
H -1.64 1.48 -2.35
H -2.67 1.74 -0.91
H -2.26 0.09 -1.45
H -1.68 -2.24 2.02

16
transition state, 37.8 kcal/mol above the reactant
C 1.09 -1.86 -0.21
N 1.22 -0.47 -0.60
C 1.18 -1.33 1.18
C 0.12 0.28 -0.59
O -1.06 -0.03 -0.24
O 0.37 1.54 -0.98
C -0.76 2.42 -0.99
C -0.00 -1.14 1.83
C -1.14 -0.76 1.47
H 1.94 -2.43 -0.57
H 0.14 -2.34 -0.42
H 2.15 -1.02 1.55
H -1.53 2.04 -1.67
H -0.38 3.37 -1.34
H -1.18 2.52 0.00
H -2.20 -0.67 1.60

16
product, +17.6 kcal/mol relative to the reactant
C 1.23 -1.77 -0.14
N 1.09 -0.46 -0.75
C 1.12 -1.58 1.36
C 0.17 0.38 -0.51
O -0.96 0.35 0.26
O 0.27 1.57 -1.13
C -0.84 2.46 -1.08
C -0.11 -1.26 1.73
C -1.15 -0.69 1.15
H 2.21 -2.16 -0.44
H 0.47 -2.46 -0.49
H 1.99 -1.51 1.99
H -1.74 2.00 -1.48
H -0.55 3.30 -1.71
H -1.03 2.81 -0.07
H -2.20 -0.88 1.33

Changing bonds at start, saddle and product (Å; atoms numbered as listed): N2-C3 1.47, 1.98, 2.39; O5-C9 4.17, 1.86, 1.39